Isomers by computed energy, kcal/mol (electronic energies, gas phase; best shapes found; ±0.6 kcal/mol)

C=C=C1PC(=C)NC1F < C#CC(=C\F)/P=C(/C)N < C#C/C(=C\F)PC(=C)N < C#C[C@]12P[C@@]1(N)C[C@@H]2F
0.0, 12.1, 19.9, 27.5

---

CC[SiH](CN=C=S)SS < CC[Si@H](SS)[C@@H]1SC1=N < CC[SiH](SS)C(N)=C=S < CC[Si@H](SS)[C@H]1NC1=S < CC[Si@H](SS)[C@H]1N=C1S
0.0, 16.1, 18.9, 32.8, 36.3

---

N=CCNC(=O)O < OC1=NC(O)CN1 < NC/C=N\C(=O)O < OC1(O)N=CCN1 < N=CCN=C(O)O
0.0, 9.5, 13.1, 16.1, 23.1

---

C/C=N/C1(CCC)CS1 < C/C=N/C(=C/S)CCC < CCCC1=N[C@H](C)[C@H]1S < C=C/N=C(\CS)CCC < C=CN/C(=C/S)CCC
0.0, 3.4, 6.4, 7.0, 7.3